Computed reactions, easiest found (gas phase, no zero-point energy; reactants and products apart; machine-learned potential, ±3 kJ/mol)

Reactant: Cl.O/C=C\c1cccs1
Product: Cl.O=C/C=C1/C=CCS1
Barrier: 84 kJ/mol
Reaction energy: 18 kJ/mol

Reactant: Cl.O/C=C\c1cccs1
Product: Cl.O=C/C=C1/CC=CS1
Barrier: 97 kJ/mol
Reaction energy: 36 kJ/mol

Reactant: Cl.O/C=C\c1cccs1
Product: OC/C=C1/SC=CC1Cl
Barrier: 130 kJ/mol
Reaction energy: 33 kJ/mol

Reactant: Cl.O/C=C\c1cccs1
Product: O/C=C\[C@H]1C=C[C@H](Cl)S1
Barrier: 151 kJ/mol
Reaction energy: 30 kJ/mol

Reactant: Cl.O/C=C\c1cccs1
Product: OCC(Cl)c1cccs1
Barrier: 156 kJ/mol
Reaction energy: -50 kJ/mol